Loss of methane, calculated (gas phase, electronic energies; products apart; closed-shell steps only; machine-learned potential)

barrier, reaction energy in kJ/mol
- CC(=N)C(F)CN → C.N#CC(F)CN: 423 ± 2, +40 ± 2
- C#CCSSCNC(C)=O → C.C#CCSSCN=C=O: 368 ± 3, +71 ± 3
- C[C@@H](N)C[C@@H](C)N → C.CC(N)CC=N: 364 ± 9, +68 ± 2
- CSSCS(C)(=O)=O → C.CSSC=S(=O)=O: 385 ± 9, +155 ± 2
- COC/C=C(/C)S → C.COCC=C=S: 432 ± 2, +94 ± 2
- CC(Cl)[Si](C)(C)N(C)CBr → C.C=[Si](C(C)Cl)N(C)CBr: 403 ± 3, +233 ± 3
- CC[C@@H](C)[Si@@H](F)C(C)(C)O → C.CC[C@@H](C)[Si@@H](F)C(C)=O: 379 ± 3, +44 ± 3
- C=C(C)C[C@@H](C)[C@H](C)O → C.C=C(C)CC(C)C=O: 379 ± 2, +49 ± 2
- CB(C)C1=C(C)C1C → C.C=C1C=C1B(C)C: 382 ± 2, +120 ± 2